Loss of ethylene, calculated (gas phase, electronic energies; closed-shell steps only; from a machine-learned potential)

barrier in kJ/mol
CCC(C)(N=N)C(O)(O)NN | C/C(=N/N)C(O)(O)NN.C=C | 196 ± 3
CCC(Cl)C=S | C=C.S/C=C/Cl | 212 ± 2
CCC(N)(C#CC(=O)Cl)SC | C=C.CSC(N)=C=CC(=O)Cl | 240 ± 3
C=C(OC)N(CC)CO | C=C.CO/C(C)=N/CO | 242 ± 3
C=C(C)C(CC)C[SiH3] | C=C.CC(C)=CC[SiH3] | 258 ± 2
CCC(N)(N)/C(C)=C(/N)[SiH3] | C=C.CC(=C(N)N)C(N)[SiH3] | 272 ± 3
CCC(Cl)(/C=C/N)CC | C=C.CC/C(Cl)=C/CN | 275 ± 3
C=C[C@@H](N)C[C@@H](C)[SiH3] | C=C.CC([SiH3])CC=N | 332 ± 9
C=CN(CS)C(C)(C)C | C=C.CC(C)(C)/N=C/S | 336 ± 3
BC/C=C/SCCC | BC/C=C/SC.C=C | 369 ± 9
C=C(NCC)SC | C=C.C=C(N)SC | 386 ± 2
CC/C(F)=C(/C)C(C)(C)CC | C=C.CC/C(F)=C(/C)C(C)C | 436 ± 3